Isomers by computed energy, kcal/mol (gas phase, no zero-point energy; best shapes found; machine-learned potential)

C[C@H]1[SiH2]N=CC(=C=S)[C@]1(C)Br < C[C@H]1[SiH2]C(=S)C(=C=N)[C@]1(C)Br < C[C@@H]([SiH3])[C@@](C)(Br)C(=C=S)C#N
0, 15 ± 1, 23 ± 1

C/C=C(CCl)\C(C)=C\Cl < C=C(C)/C(=C\CCl)CCl ≈ C=C/C(CCl)=C(/C)CCl < C=CC(=C)C(C)(Cl)CCl ≈ C=C(CCl)/C(=C\C)CCl
0, 2 ± 1, 2 ± 1, 3 ± 1, 3 ± 1

O=COCSNCCl < ClC1OCNSCO1 < COC(Cl)OCN=S
0, 11 ± 1, 45 ± 2

[O-]C#Cc1c[nH+]c[nH]1 < N=CNC=C=C=C=O < NC(=C=C=O)C1C=N1 < NC1C=NC1=C=C=O < O=C=C=C1N[C@@H]2N[C@H]12
0, 23 ± 1, 27 ± 1, 30 ± 1, 40 ± 1